Loss of hydrogen bromide, calculated barrier (gas phase, electronic energies; closed-shell steps only; from a machine-learned potential)

(barrier; kcal/mol)
- C[C@@]1(Br)C[C@](C)(Cl)N1 → Br.CC1=NC(C)(Cl)C1: 24.1 ± 0.6
- CCC(CO)C(=O)Br → Br.CCC(=C=O)CO: 36.4 ± 0.6
- C=C(C)C(F)(Br)CCC → Br.C=C(C)/C(F)=C/CC: 43.4 ± 0.6
- CNC(C)C(F)=C=C(C)Br → Br.C=C=C=C(F)C(C)NC: 50.7 ± 2.1
- NC[C@H]1OCC[C@H]1Br → Br.NCC1C=CCO1: 53.1 ± 0.6
- F[C@H]1C[C@@H](CCl)C(CBr)=N1 → Br.C=C1N=C(F)CC1CCl: 63.6 ± 0.8